Loss of methanethiol: 6 computed examples (gas phase, electronic energies; products apart; closed-shell steps only; machine-learned potential, ±3 kJ/mol)

(barrier, reaction energy; kJ/mol)
CSC1(C)NC1=O>>CC1=NC1=O.CS  209  +87
CSC1(C)CC=CSC1>>CC1=CC=CSC1.CS  266  +81
CC[SiH2]CNC(=C=NS)SC>>CC[SiH2]CN=C=C=NS.CS  268  +134
CSC1(C)CCC(C)(C)C1>>CC1=CCC(C)(C)C1.CS  286  +83
CSC1(C)CC=CSC1>>C=C1CC=CSC1.CS  279  +104
CSC1(C)SC=C(C)N1C>>C=C1SC=C(C)N1C.CS  133  +69